Computed activation energies (gas phase, no zero-point energy; closed-shell steps only)

product, barrier (eV)

From COCN(/C=C/S)CO[SiH3]
COCN(CC=S)CO[SiH3]	2.54 ± 0.03
COCN1CO[SiH2]C1CS	2.61 ± 0.03
COC[NH+](/C=[C-]/S)CO[SiH3]	2.92 ± 0.03
C=O.CN(/C=C/S)CO[SiH3]	3.14 ± 0.03

---

From C=C1SC(Cl)CN1N
C=C1SC=CN1N.Cl	2.00 ± 0.03
Cc1scc[n+]1N.[Cl-]	3.52 ± 0.03
CC(=S)N(N)/C=C/Cl	3.74 ± 0.02
C=C(N=N)SC(C)Cl	5.06 ± 0.03

---

From CC1=C[C@@H](Br)S[C@@H]1Br
Br.Cc1ccsc1Br	1.29 ± 0.02
CC1=C[CH-][S+](Br)C1Br	1.36 ± 0.09
Br.Cc1csc(Br)c1	1.38 ± 0.02
CC1=CC(Br)[S+](Br)[CH-]1	1.43 ± 0.09
CC(Br)(C=S)/C=C/Br	2.23 ± 0.03
C/C(=C\Br)C(Br)C=S	2.23 ± 0.03

---

From NOC1=CP(Cl)C1
C=C(/C=P/Cl)ON	0.98 ± 0.02
Cl.NOC1=CP=C1	2.80 ± 0.02

---

From C=C/C(C)=C\C(C)=O
CC1=CCOC(C)=C1	1.00 ± 0.01
C=C=C(C)/C=C(/C)O	1.72 ± 0.01
CC(=O)C1CC=C1C	1.94 ± 0.02
CC1=CC[C@@]2(C)O[C@@H]12	2.65 ± 0.09
CC/C=C(/C)C=C=O	2.84 ± 0.02
C=C1C=C(C)C(C)O1	2.84 ± 0.01
C=C/C(C)=C\C(=C)O	2.88 ± 0.01
C=CC(C)=C=C(C)O	3.16 ± 0.01

---

From C/[NH+]=C(\N[BH-]1CC2=CN[C-]=[N+]12)OC
CN/C(=N/BCc1c[nH]cn1)OC	1.21 ± 0.04

---

From CC[C@@H]1C[C@H]2COC1=N2
CC[C@@H]1C[C@H]2CN2C1=O	0.94 ± 0.09

---

From C=C=C=NC1CO1
C=C=C1N=CCO1	1.73 ± 0.02
C=C=C/N=C\C=O	1.85 ± 0.02
C=C(C#N)CC=O	1.88 ± 0.02
C=COC(=C)C#N	2.26 ± 0.02
C1#CN=CCOC1	2.40 ± 0.02